Lowest calculated barriers found (gas phase, electronic energies; reactants and products apart; closed-shell steps only; machine-learned potential)

{
 "reactant": "OC(S)=C=C1NOCS1",
 "reactions_kj_mol": [
  {
   "product": "[O-]C(S)=C=C1[NH2+]OCS1",
   "barrier": 112,
   "reaction_energy": 91,
   "error": 3,
   "type": "[1,5] hydrogen shift"
  },
  {
   "product": "OC(=S)/C=C1/NOCS1",
   "barrier": 119,
   "reaction_energy": -160,
   "error": 3,
   "type": "[1,3] hydrogen shift"
  },
  {
   "product": "OC(=S)C#CNOCS",
   "barrier": 132,
   "reaction_energy": 25,
   "error": 3
  },
  {
   "product": "O=C(S)C#CNOCS",
   "barrier": 157,
   "reaction_energy": 24,
   "error": 3
  },
  {
   "product": "O.S=C=C=C1NOCS1",
   "barrier": 174,
   "reaction_energy": 1,
   "error": 3,
   "type": "loss of water"
  },
  {
   "product": "C=O.O/C(S)=C1/NC1=S",
   "barrier": 181,
   "reaction_energy": 16,
   "error": 3,
   "type": "loss of formaldehyde"
  },
  {
   "product": "O=C=C=C1NOCS1.S",
   "barrier": 184,
   "reaction_energy": 0,
   "error": 3,
   "type": "loss of hydrogen sulfide"
  }
 ]
}

* * *

{
 "reactant": "CC1(C(=S)C(=O)Cl)CN1",
 "reactions_kj_mol": [
  {
   "product": "C[C@@]1([C@@]2(Cl)SC2=O)CN1",
   "barrier": 129,
   "reaction_energy": 42,
   "error": 3
  },
  {
   "product": "C[C@@]12CNC(=O)[C@]1(Cl)S2",
   "barrier": 179,
   "reaction_energy": -145,
   "error": 3
  },
  {
   "product": "CC1=NC1.OC(Cl)=C=S",
   "barrier": 275,
   "reaction_energy": 249,
   "error": 3
  },
  {
   "product": "C=C1CN1.OC(Cl)=C=S",
   "barrier": 341,
   "reaction_energy": 283,
   "error": 3
  }
 ]
}

* * *

{
 "reactant": "CO[C@@H]1CSC(=O)[C@H](C)C1",
 "reactions_kj_mol": [
  {
   "product": "CC1C=CCSC1=O.CO",
   "barrier": 291,
   "reaction_energy": 77,
   "error": 3,
   "type": "loss of methanol"
  },
  {
   "product": "CO[C@H](C=S)C[C@@H](C)C=O",
   "barrier": 293,
   "reaction_energy": 118,
   "error": 3
  },
  {
   "product": "C=C(CC(C)C(O)=S)OC",
   "barrier": 321,
   "reaction_energy": 57,
   "error": 3
  },
  {
   "product": "COC1CSC(O)=C(C)C1",
   "barrier": 352,
   "reaction_energy": 56,
   "error": 3,
   "type": "[1,3] hydrogen shift"
  },
  {
   "product": "C/C=C/C(CSC=O)OC",
   "barrier": 376,
   "reaction_energy": 88,
   "error": 3
  }
 ]
}

* * *

{
 "reactant": "FC1=C[C@@H]2N[C@H]12.NC=C=NCF",
 "reactions_kj_mol": [
  {
   "product": "N=C/C(=N/CF)[C@@]1(F)C[C@@H]2N[C@@H]21",
   "barrier": 103,
   "reaction_energy": -221,
   "error": 4,
   "type": "addition"
  }
 ]
}

* * *

{
 "reactant": "COC(O)OCl",
 "reactions_kj_mol": [
  {
   "product": "COC=O.OCl",
   "barrier": 158,
   "reaction_energy": 7,
   "error": 2
  },
  {
   "product": "CO.O=COCl",
   "barrier": 182,
   "reaction_energy": 30,
   "error": 2,
   "type": "loss of methanol"
  },
  {
   "product": "COCl.O=CO",
   "barrier": 253,
   "reaction_energy": 1,
   "error": 9,
   "type": "loss of formic acid"
  }
 ]
}

* * *

{
 "reactant": "O[C@@]1(Br)C[C@]12CCO2",
 "reactions_kj_mol": [
  {
   "product": "C=C(O)C1(Br)CCO1",
   "barrier": 122,
   "reaction_energy": -73,
   "error": 2
  },
  {
   "product": "CC1(C(=O)Br)CCO1",
   "barrier": 233,
   "reaction_energy": -131,
   "error": 9
  },
  {
   "product": "O=C(Br)CC1(O)CC1",
   "barrier": 261,
   "reaction_energy": -146,
   "error": 2
  },
  {
   "product": "C=C1CC1(O)Br.C=O",
   "barrier": 287,
   "reaction_energy": 91,
   "error": 3,
   "type": "retro-[2+2] cycloaddition"
  },
  {
   "product": "OCCC1=CC1(O)Br",
   "barrier": 309,
   "reaction_energy": 11,
   "error": 2
  }
 ]
}